Partners for C#CCCO: lowest calculated barriers found (gas phase, no zero-point energy; relative to separate molecules; closed-shell steps only)

| partner | products | barrier (kcal/mol) | reaction energy (kcal/mol) |
|---|---|---|---|
| dimethylamine | CN(C)/C=C\CCO | 74.6 ± 0.6 | -32.3 ± 0.6 |
| methanethiol | C=C(CCO)SC | 44.2 ± 0.6 | -37.5 ± 0.5 |
| methylamine | C=C(CCO)NC | 70.1 ± 0.5 | -38.4 ± 0.5 |
| dimethylborane | CB(C)/C=C/CCO | 3.9 ± 0.6 | -48.8 ± 0.6 |
| methylenetrimethylphosphorane | CP(C)(C)(C)C#CCCO | 12.2 ± 0.7 | -8.3 ± 0.7 |
| 1,3-butadiene | OCCC1=CCC=CC1 | 24.8 ± 0.4 | -58.6 ± 0.4 |
| hydroxyborane | C=C(BO)CCO | 17.5 ± 0.5 | -47.1 ± 0.5 |
| formonitrile oxide | OCCc1ccno1 | 14.5 ± 0.6 | -80.8 ± 0.6 |
| hydroxylamine | C=C(CCO)ON | 46.5 ± 0.5 | -32.6 ± 0.5 |
| ethanol | CCO/C=C/CCO | 48.7 ± 0.4 | -30.3 ± 0.3 |
| phenol | O=C1C=CC=CC1/C=C/CCO | 39.3 ± 0.5 | -16.1 ± 0.5 |
| pyridine | OCCC1=C[C@@H]2C=C[C@H]1N=C2 | 33.9 ± 0.8 | -13.5 ± 0.8 |
| hydrogen cyanide | N=CC=C=CCO | 34.0 ± 0.5 | -11.9 ± 0.5 |
| hydrogen bromide | C=C(Br)CCO | 34.3 ± 0.5 | -30.8 ± 0.5 |